Loss of hydrogen cyanide, calculated barrier and reaction energy (gas phase, electronic energies; products apart; closed-shell steps only; from a machine-learned potential, ±2 kJ/mol)

(barrier, reaction energy; kJ/mol)
- C/C=N/CC=N → C#N.C=NCC: 200, +55
- C/C=N/CC=N → C#N.[CH2-]/[NH+]=C/C: 231, +192
- N#CC(=N)O → C#N.N=C=O: 268, +3
- N#CN1SCCN=C1Cl → C#N.ClC1=NSCC=N1: 278, +32
- COC(C)(C)COC=N → C#N.COC(C)(C)CO: 281, +47
- CC=C=C(C)N(C)C#N → C#N.CC#C/C(C)=N\C: 338, +58
- C/C=N/CC=N → C#N.C/C=N/C: 421, +38